Substituent effects on [R]C1=CC1 with cyanomethanide (hydrogen transfer between molecules), computed (electronic energies, gas phase; relative to the pair in contact; lowest routes found; from a machine-learned potential, ±0.6 kcal/mol)

R = methoxy: COC1=CC1.[CH2-]C#N → CC#N.COC1=C[CH-]1

barrier, kcal/mol
FC(F)(F)OC1=CC1.[CH2-]C#N → CC#N.FC(F)(F)OC1=C[CH-]1: 27.1
CSC1=CC1.[CH2-]C#N → CC#N.CSC1=C[CH-]1: 28.8
COCC1=CC1.[CH2-]C#N → CC#N.COCC1=C[CH-]1: 33.1
COC1=CC1.[CH2-]C#N → CC#N.COC1=C[CH-]1: 33.5
C=C(C)C1=CC1.[CH2-]C#N → C=C(C)[C-]1C=C1.CC#N: 36.8
C1=C(c2ccco2)C1.[CH2-]C#N → C1=C[C-]1c1ccco1.CC#N: 28.7
FCC1=CC1.[CH2-]C#N → CC#N.FCC1=C[CH-]1: 33.0